Loss of hydrogen sulfide: 12 computed examples (electronic energies, gas phase; products apart; closed-shell steps only)

(barrier, reaction energy; kcal/mol)
C[C@H](P)[C@@H](O)S | CC(P)C=O.S | 44.4 ± 0.4 | 10.0 ± 0.4
C[C@H](O)[C@H](S)[C@@H](N)CN | CC(O)/C=C(/N)CN.S | 69.2 ± 0.6 | 17.6 ± 0.6
COCC(S)S | COCC=S.S | 44.6 ± 0.4 | 20.6 ± 0.4
C[C@H](S)[C@@](O)(S)C(=O)S | CC(S)C(=O)C(=O)S.S | 48.7 ± 0.6 | 10.2 ± 0.7
CC(S)(CO)/C(O)=C/N | C/C(CO)=C(\O)C=N.S | 56.2 ± 2.1 | 15.7 ± 0.6
CS[C@H](C)[C@H](S)CO | CS/C(C)=C/CO.S | 72.2 ± 0.6 | 19.2 ± 0.6
CC(S)(Cl)CO | C=C(Cl)CO.S | 73.9 ± 2.0 | 23.9 ± 0.4
C=COC(C)(S)C(=C)C | C=COC(=C)C(=C)C.S | 59.2 ± 0.7 | 16.6 ± 0.6
CCCC(S)(CO)CC(C)=O | CC/C=C(\CO)CC(C)=O.S | 62.5 ± 0.8 | 21.6 ± 0.8
C/C(=N\[C@H](N)S)[C@@H](C)O | C/C(O)=C(C)/N=C/N.S | 43.6 ± 0.6 | 3.7 ± 0.6
C[C@H](O)[C@@H](S)CN1CCNS1 | CC(C=O)CN1CCNS1.S | 83.1 ± 0.8 | 11.8 ± 0.8
NC1(S)OCO1 | N=C1OCO1.S | 40.4 ± 0.4 | 7.8 ± 0.4